Computed barriers and reaction energies (gas phase, electronic energies; products in contact)

reactant: O=[N+](C[CH:1]=[O:2])[OH:3]
product: O=[N+]1C[CH:1]([OH:2])[O:3]1
bonds: broken O3–H4; formed C1–O3, O2–H4
barrier: 15.0 ± 0.4 kcal/mol
reaction energy: 1.8 ± 0.4 kcal/mol

reactant: O=[N+:3]([CH2:1]C=[O:2])[OH:4]
product: C(=[CH2:1])[OH:2].O=[N+:3]=[O:4]
bonds: broken C1–N3, O4–H5; formed O2–H5
barrier: 41.7 ± 2.1 kcal/mol
reaction energy: 37.7 ± 2.1 kcal/mol

reactant: C([CH2:1][N+](=[O:3])[OH:4])=[O:2]
product: C(=[CH:1]/[N+]([OH:3])=[O:4])/[OH:2]
bonds: broken C1–H5, O4–H6; formed O2–H6, O3–H5
barrier: 46.7 ± 0.5 kcal/mol
reaction energy: -9.9 ± 0.5 kcal/mol

reactant: O=C[CH2:1][N+:2](=O)[OH:3]
product: O=C[CH2:1][OH:3].[O+]#[N:2]
bonds: broken C1–N2, N2–O3; formed C1–O3
barrier: 62.0 ± 0.5 kcal/mol
reaction energy: -11.4 ± 0.4 kcal/mol

reactant: O=C[CH2:1][N+:2](=O)[OH:3]
product: O=C[CH:1]=[N+:2]=O.[OH2:3]
bonds: broken C1–H4, N2–O3; formed O3–H4
barrier: 69.6 ± 0.4 kcal/mol
reaction energy: 2.7 ± 0.4 kcal/mol